Loss of acetone, calculated barrier and reaction energy (gas phase, no zero-point energy; products apart; closed-shell steps only; from a machine-learned potential, ±2 kJ/mol)

(barrier, reaction energy; kJ/mol)
CC(C)([SiH3])ON → CC(C)=O.N[SiH3]: 172, -215
C=NCC(C)(C)OC → C=NCC.CC(C)=O: 358, -9
CC(C)(O)CC(=N)N → CC(=N)N.CC(C)=O: 368, +52
CC(C)(O)CC(=N)N → C=C(N)N.CC(C)=O: 138, +92
C=C(C)OC(C)C(C)=O → C=CC(C)=O.CC(C)=O: 190, +26
C=C(C)OC(=N)N → CC(C)=O.N#CN: 158, +19